Calculated reactions, lowest barriers found (gas phase, electronic energies; closed-shell steps only)

Start: C[C@@H]1OOC(=O)S[C@H]1Cl
  CC(=O)C(Cl)SC(=O)O   barrier 213 ± 9 kJ/mol, ΔE -275 ± 3 kJ/mol